Isomers, calculated energies in eV (electronic energies, gas phase; best shapes found; machine-learned potential)

| isomer | energy |
|---|---|
| O[C@]1(CBr)CBC[C@@H]1Br | 0.00 |
| CB1C[C@H](Br)[C@@]1(O)CBr | 0.57 ± 0.03 |
| CBCC(Br)/C(O)=C/Br | 0.68 ± 0.03 |
| C=C(Br)C(O)(BC)CBr | 0.97 ± 0.03 |
| C[B-]1(C(=[OH+])CBr)CC1Br | 1.10 ± 0.03 |

---

| isomer | energy |
|---|---|
| [O-]/C(O)=C(Cl)/[S+]=N/CCl | 0.00 |
| O=C=C(Cl)SN(O)CCl | 1.60 ± 0.03 |
| O=C/C(Cl)=[S+]\N([O-])CCl | 2.62 ± 0.09 |

---

| isomer | energy |
|---|---|
| CC(=[OH+])/C=C/C1CC1 | 0.00 |
| CC1=[O+]C(C2CC2)C1 | 0.71 ± 0.01 |
| CC(=O)C[CH+]C1CC1 | 0.74 ± 0.01 |
| CC1=[O+]C1CC1CC1 | 1.79 ± 0.02 |

---

| isomer | energy |
|---|---|
| N=C/C(=N\C=C\N)SCN | 0.00 |
| C=NNCC(=S)N/C=C/N | 0.41 ± 0.03 |
| NC1/C=N\C(=S)CNNC1 | 0.57 ± 0.03 |
| N/C=C/N=C1\CNNCS1 | 0.58 ± 0.03 |